Computed reactions and their energies (electronic energies, gas phase; reactants and products apart; closed-shell steps only)

Reactant: N#CC1CNO1.N=C(N)C=O
Product: NC(N)(C=O)N=C=C1CNO1
Reaction energy: 0.98 ± 0.03 eV

Reactant: N#CC1CNO1.N=C(N)C=O
Product: N=C(C=O)NC(=N)C1CNO1
Reaction energy: -0.77 ± 0.03 eV

Reactant: N#CC1CNO1.N=C(N)C=O
Product: N=C(N)C(O)N=C=C1CNO1
Reaction energy: 0.70 ± 0.03 eV

Reactant: CPC(C)=C(C)C
Product: C.C=C(C)C(C)=P
Reaction energy: 0.81 ± 0.02 eV

Reactant: CPC(C)=C(C)C
Product: C=C(PC)C(C)C
Reaction energy: 0.09 ± 0.02 eV

Reactant: CPC(C)=C(C)C
Product: C=C(C)C(C)PC
Reaction energy: 0.02 ± 0.02 eV

Reactant: CPC(C)=C(C)C
Product: CC1=C(C)C1.CP
Reaction energy: 2.36 ± 0.02 eV

Reactant: C#C/C(F)=C\C.NC(Cl)C(=O)O
Product: C/C=C(F)\C=C\OC(=O)C(N)Cl
Reaction energy: -1.22 ± 0.04 eV

Reactant: C#C/C(F)=C\C.NC(Cl)C(=O)O
Product: C[C@@H]1C(F)=C=CO[C@]1(O)[C@H](N)Cl
Reaction energy: 0.42 ± 0.04 eV

Reactant: C#C/C(F)=C\C.NC(Cl)C(=O)O
Product: C[C@@H]1O[C@@](O)([C@H](N)Cl)C=C=C1F
Reaction energy: 0.73 ± 0.04 eV

Reactant: C#C/C(F)=C\C.NC(Cl)C(=O)O
Product: CCC(F)=C=CNC(Cl)C(=O)O
Reaction energy: -0.80 ± 0.04 eV

Reactant: C/N=C1/NON1OC.C=CC[SiH2]C
Product: CON1ON=C1N(C)CCC[SiH2]C
Reaction energy: -1.09 ± 0.04 eV

Reactant: C=CSN
Product: NCC=S
Reaction energy: -0.15 ± 0.01 eV

Reactant: C=CSN
Product: CC=S=N
Reaction energy: 0.77 ± 0.01 eV

Reactant: CC(S)(CO)/C(O)=C/N
Product: C/C(S)=C(\O)CN.C=O
Reaction energy: 0.95 ± 0.03 eV

Reactant: CC(S)(CO)/C(O)=C/N
Product: C/C(S)=C(/O)CN.C=O
Reaction energy: 0.98 ± 0.03 eV

Reactant: CC(S)(CO)/C(O)=C/N
Product: C[C@@]1(S)CO[C@]1(O)CN
Reaction energy: 0.19 ± 0.03 eV

Reactant: CC(S)(CO)/C(O)=C/N
Product: C/C(CO)=C(/O)C=N.S
Reaction energy: 0.66 ± 0.03 eV

Reactant: CC(S)(CO)/C(O)=C/N
Product: C/C(CO)=C(\O)C=N.S
Reaction energy: 0.68 ± 0.03 eV

Reactant: CC(S)(CO)/C(O)=C/N
Product: C[C@@](S)(CO)[C@@H](O)C=N
Reaction energy: 0.08 ± 0.03 eV

Reactant: CC(S)(CO)/C(O)=C/N
Product: CC(=S)/C(O)=C/N.CO
Reaction energy: 0.47 ± 0.03 eV

Reactant: C=C(NN)C1=NC(=N)CCO1
Product: C=C.C=C(NN)C(=O)N=C=N
Reaction energy: 1.29 ± 0.03 eV

Reactant: C=C(NN)C1=NC(=N)CCO1
Product: C/C(=N/N)C1=NC(=N)CCO1
Reaction energy: -0.46 ± 0.03 eV

Reactant: C=C(NN)C1=NC(=N)CCO1
Product: C=C(NN)C(=N)OCCC#N
Reaction energy: 0.20 ± 0.03 eV

Reactant: C=C(NN)C1=NC(=N)CCO1
Product: C=CC(=N)NC(=O)C(=C)NN
Reaction energy: -0.01 ± 0.03 eV

Reactant: CNOCSCBr
Product: C=N.OCSCBr
Reaction energy: -0.70 ± 0.02 eV

Reactant: C[C@@H](O)[C@](P)(Cl)OCl
Product: CC=O.Cl.O=C(P)Cl
Reaction energy: -1.18 ± 0.02 eV

Reactant: C[C@@H](O)[C@](P)(Cl)OCl
Product: C.O=CC(P)(Cl)OCl
Reaction energy: 0.78 ± 0.02 eV

Reactant: C[C@@H](O)[C@](P)(Cl)OCl
Product: CC=O.PC(Cl)OCl
Reaction energy: 0.90 ± 0.02 eV

Reactant: CCCC(C)=C=C(F)S
Product: CCC/C(C)=C/C(F)=S
Reaction energy: -1.11 ± 0.03 eV

Reactant: CCCC(C)=C=C(F)S
Product: CCCC(C)=C=C=S.F
Reaction energy: 0.12 ± 0.03 eV

Reactant: CCCC(C)=C=C(F)S
Product: C.CCCC#CC(F)=S
Reaction energy: 0.47 ± 0.03 eV

Reactant: CC1SCN/C1=C/F
Product: C=N/C(=C/F)C(C)S
Reaction energy: 0.61 ± 0.02 eV

Reactant: CC1SCN/C1=C/F
Product: CC1SCN=C1CF
Reaction energy: -0.47 ± 0.02 eV

Reactant: CC1SCN/C1=C/F
Product: C/C=C(/CF)NC=S
Reaction energy: -0.14 ± 0.03 eV

Reactant: CC1SCN/C1=C/F
Product: CN/C(=C/F)C(C)=S
Reaction energy: 0.43 ± 0.03 eV

Reactant: CC1SCN/C1=C/F
Product: FC[C@@]12C[C@@H]1SCN2
Reaction energy: 0.32 ± 0.02 eV

Reactant: CC1SCN/C1=C/F
Product: C=S.C[C@@H]1C(=N)[C@H]1F
Reaction energy: 2.53 ± 0.03 eV

Reactant: CC1SCN/C1=C/F
Product: F/C=C1\CCSCN1
Reaction energy: -0.01 ± 0.02 eV

Reactant: CC(=C=C=N)C/C(O)=N/ON
Product: CC1(C=C=N)CC(=O)N1ON
Reaction energy: -0.53 ± 0.03 eV

Reactant: CC(=C=C=N)C/C(O)=N/ON
Product: C=C1CC(O)(NON)C1=C=N
Reaction energy: 0.49 ± 0.03 eV

Reactant: CC(=C=C=N)C/C(O)=N/ON
Product: CC1=C(C=N)N(ON)C(=O)C1
Reaction energy: -1.62 ± 0.03 eV

Reactant: CC(=C=C=N)C/C(O)=N/ON
Product: C/C(=C\C#N)C/C(O)=N/ON
Reaction energy: -1.72 ± 0.03 eV